Loss of water: 6 computed examples (gas phase, no zero-point energy; reactants and products apart; closed-shell steps only; from a machine-learned potential, ±0.5 kcal/mol)

reaction energy, barrier in kcal/mol
CNC.OCCO>>CCO.O.[CH]NC  42.0  89.2
C[C@H](O)[C@@](C)(O)S>>CC(=S)C(C)O.O  11.3  39.4
NCOC(N)O>>N=COCN.O  7.5  50.1
O=C(O)CCOC(=S)CCCl>>O.O=C=CCOC(=S)CCCl  37.5  79.0
C/C(=C\O)[C@H](C)[C@H](C)N(C)O>>C=N[C@@H](C)[C@@H](C)/C(C)=C/O.O  -22.7  60.5
N/C(=N/O)C(N)(O)O>>N/C(O)=C(/N)N=O.O  27.7  35.8